Ring closure (ring of 6), calculated reaction energy (gas phase, no zero-point energy)

reaction energy in kJ/mol
C/C(C=O)=C(O)/C=C/C=O>>CC1=COC(C=O)C=C1O  19 ± 2
C/C(F)=C(C)/N=C\N=O>>CC1=NC=NOC1(C)F  -171 ± 9
C#CC(=O)C(C#C)O/C=C/S>>C#C[C@@H]1O[C@@H](C=[SH+])C=C=C1[O-]  113 ± 9
C=NC(C)=C=C=C(C)Br>>CC1=NCC(C)(Br)C#C1  35 ± 3